Computed reactions, easiest found (gas phase, electronic energies; products apart; closed-shell steps only; from a machine-learned potential, ±0.03 eV)

reactant: CC1COC/C1=C(\Cl)CN
product: CC1COCC1=C=CN.Cl
barrier: 2.87 eV
reaction energy: 1.27 eV

reactant: CC1COC/C1=C(\Cl)CN
product: C=C(Cl)C1=COCC1C.N
barrier: 3.08 eV
reaction energy: 0.37 eV

reactant: CC1COC/C1=C(\Cl)CN
product: C[C@H]1COC[C@H]1[C@@]1(Cl)CN1
barrier: 3.63 eV
reaction energy: 0.62 eV

reactant: CC1COC/C1=C(\Cl)CN
product: C[C@H]1COC[C@@H]1[C@]1(Cl)CN1
barrier: 3.66 eV
reaction energy: 0.53 eV

reactant: CC1COC/C1=C(\Cl)CN
product: C=N.CC1COC/C1=C\Cl
barrier: 4.55 eV
reaction energy: 1.10 eV